Computed reactions, easiest found (electronic energies, gas phase; products apart; from a machine-learned potential, ±0.8 kcal/mol)

# C=CC(OC(C)=N)c1ccc(C#N)cc1

| product | barrier (kcal/mol) | reaction energy (kcal/mol) | kind |
|---|---|---|---|
| CC(=O)NC/C=C/c1ccc(C#N)cc1 | 37.8 | -18.5 | [3,3] sigmatropic shift |


# C=CC(OC(C)=N)C(C)(C)C

| product | barrier (kcal/mol) | reaction energy (kcal/mol) | kind |
|---|---|---|---|
| CC(=O)NC/C=C/C(C)(C)C | 37.4 | -15.8 | [3,3] sigmatropic shift |
| C=CC(=O)C(C)(C)C.C[C]N | 84.2 | 51.4 |  |
| C=CC(OC(=C)N)C(C)(C)C | 92.8 | 12.3 | [1,3] hydrogen shift |